Calculated barriers (gas phase, electronic energies; relative to separate molecules; closed-shell steps only; machine-learned potential, ±0.7 kcal/mol)

From C=C[C@H]1[C@@H](CC)CCN1S

| product | barrier (kcal/mol) |
|---|---|
| C/C=C\CCN(S)/C=C\C | 56.7 |
| C=[C-]C1C(CC)CC[NH+]1S | 73.5 |
| C[C@@H]1CC[C@H]2CCN(S)[C@H]21 | 94.2 |

* * *

From C/N=C/CNC.O[C@H]1C=N[C@@H]1O

| product | barrier (kcal/mol) |
|---|---|
| CNC[C@H](NC)[C@H]1N=C(O)[C@H]1O | 37.3 |

* * *

From COC(F)(C=O)C(Cl)Cl

| product | barrier (kcal/mol) |
|---|---|
| COC(C=O)=C(Cl)Cl.F | 61.1 |
| C=O.O/C=C(\F)C(Cl)Cl | 63.2 |
| C=O.O/C=C(/F)C(Cl)Cl | 65.2 |
| COC(=C=O)C(Cl)Cl.F | 69.5 |
| CO[C@](F)(Cl)[C@H](Cl)C=O | 69.8 |
| CO[C]C(Cl)Cl.F.[C-]#[O+] | 73.4 |